Computed reactions, easiest found (gas phase, electronic energies; reactants and products apart)

Reactant: CC#CC1CC(C)(C)S1
Product: CC1=C=CCC(C)(C)S1
Barrier: 2.08 ± 0.09 eV
Reaction energy: 0.17 ± 0.03 eV

Reactant: CC#CC1CC(C)(C)S1
Product: C=C(C)CC(S)C#CC
Barrier: 2.35 ± 0.09 eV
Reaction energy: 0.25 ± 0.03 eV

Reactant: CC#CC1CC(C)(C)S1
Product: C=C(C)C.CC#CC=S
Barrier: 2.37 ± 0.09 eV
Reaction energy: 1.12 ± 0.03 eV

Reactant: CC#CC1CC(C)(C)S1
Product: C=C=C=CCC(C)(C)S
Barrier: 2.67 ± 0.03 eV
Reaction energy: 0.59 ± 0.03 eV

Reactant: Br.NC(=O)/C=C\CCl
Product: N/C(O)=C/C(Br)CCl
Barrier: 0.43 ± 0.02 eV
Reaction energy: 0.00 ± 0.03 eV

Reactant: Br.NC(=O)/C=C\CCl
Product: NC(O)(Br)/C=C\CCl
Barrier: 0.52 ± 0.02 eV
Reaction energy: 0.22 ± 0.03 eV

Reactant: Br.NC(=O)/C=C\CCl
Product: NC(=O)CC(Br)CCl
Barrier: 1.53 ± 0.03 eV
Reaction energy: -0.89 ± 0.03 eV

Reactant: Br.NC(=O)/C=C\CCl
Product: NC(=O)C(Br)CCCl
Barrier: 1.54 ± 0.02 eV
Reaction energy: -0.92 ± 0.03 eV

Reactant: C1=CCC=C1.FC(F)(F)/C=C\CCl
Product: FC(F)(F)CC(CCl)C1C=CC=C1
Barrier: 1.25 ± 0.04 eV
Reaction energy: -1.30 ± 0.04 eV

Reactant: C1=CCC=C1.FC(F)(F)/C=C\CCl
Product: FC(F)(F)C(CCCl)C1C=CC=C1
Barrier: 1.35 ± 0.04 eV
Reaction energy: -1.22 ± 0.04 eV

Reactant: C1=CCC=C1.FC(F)(F)/C=C\CCl
Product: FC(F)(F)[C@H](/C=C/Cl)[C@@H]1C=CCC1
Barrier: 1.38 ± 0.04 eV
Reaction energy: -1.00 ± 0.04 eV

Reactant: OCC/C=C/CCl
Product: C=CCCCl.C=O
Barrier: 2.04 ± 0.02 eV
Reaction energy: 0.87 ± 0.02 eV

Reactant: OCC/C=C/CCl
Product: C=C/C=C/CO.Cl
Barrier: 2.48 ± 0.02 eV
Reaction energy: 0.64 ± 0.02 eV

Reactant: OCC/C=C/CCl
Product: ClCCC1CCO1
Barrier: 3.02 ± 0.02 eV
Reaction energy: 0.31 ± 0.02 eV

Reactant: OCC/C=C/CCl
Product: ClCC1CCCO1
Barrier: 3.28 ± 0.02 eV
Reaction energy: -0.49 ± 0.02 eV

Reactant: OCC/C=C/CCl
Product: C/C=C/CCl.C=O
Barrier: 4.00 ± 0.02 eV
Reaction energy: 0.78 ± 0.02 eV

Reactant: F[C@H]1O[C@]1(F)Cl.O=BOC(=O)F
Product: O=C(F)OB1O[C@H](F)[C@@](F)(Cl)O1
Barrier: 0.55 ± 0.04 eV
Reaction energy: -3.39 ± 0.04 eV

Reactant: CO/C=C/CCl.c1ccoc1
Product: CO[C@H]1[C@H](CCl)[C@@H]2C=C[C@H]1O2
Barrier: 1.34 ± 0.03 eV
Reaction energy: -0.41 ± 0.03 eV

Reactant: CO/C=C/CCl.c1ccoc1
Product: CO[C@H](/C=C\Cl)[C@H]1C=COC1
Barrier: 2.06 ± 0.03 eV
Reaction energy: -0.12 ± 0.03 eV

Reactant: CO/C=C/CCl.c1ccoc1
Product: CO/C=C(/CCl)C1C=CCO1
Barrier: 2.40 ± 0.03 eV
Reaction energy: -0.13 ± 0.03 eV